[R]C=C=C with cyanomethanide (addition): computed barriers against R (gas phase, no zero-point energy; relative to the pair in contact; lowest routes found; ±2 kJ/mol)

R = trifluoromethoxy: C=C=COC(F)(F)F.[CH2-]C#N → N#CCC/[C-]=C/OC(F)(F)F

R,barrier relative to R = H / kJ/mol,reaction energy / kJ/mol
trifluoromethoxy,-80,-102
methoxy,-61,-63
propargyl,-44,-46
isopropenyl,-43,-68
methylthio,-42,-39
methyl,-31,-26
amino,-12,-29
H,0,-36
(R = H: 94 kJ/mol)